Calculated barriers (gas phase, no zero-point energy; relative to separate molecules; closed-shell steps only; ±3 kJ/mol)

# CCN1CC1.OC[SiH2]O

| product | barrier (kJ/mol) |
|---|---|
| C=NCC.C[SiH](O)CO | 251 |
| CCN1CC1[SiH2]O.CO | 306 |
| CO.O[SiH2]CCN1CC1 | 344 |